Computed reactions, easiest found (gas phase, electronic energies; products apart; closed-shell steps only; machine-learned potential)

# CC1(Cl)C(=N)C(F)=C1Br

| product | barrier (kJ/mol) | reaction energy (kJ/mol) |
|---|---|---|
| C/C(Cl)=C(/Br)C(F)=C=N | 147 ± 3 | 53 ± 3 |
| CC1=C(Br)C(F)(Cl)C1=N | 208 ± 3 | -15 ± 3 |
| C=C1C(=N)C(F)=C1Br.Cl | 232 ± 3 | 86 ± 3 |
| CC1=C(NCl)C(F)=C1Br | 297 ± 9 | 283 ± 3 |
| CC(Cl)/C(Br)=C(/F)C#N | 337 ± 3 | -63 ± 3 |
| CC(Cl)(C#N)/C(Br)=C/F | 351 ± 3 | -50 ± 3 |
| CC1(Cl)[C]NC(F)=C1Br | 352 ± 3 | 89 ± 3 |


# C/C=N/CC(C=N)(NO)NF

| product | barrier (kJ/mol) | reaction energy (kJ/mol) |
|---|---|---|
| C/C=N/C/C(=N\O)NC=N.F | 169 ± 3 | -231 ± 3 |
| C/C=N/CC(C=N)(NF)[NH2+][O-] | 199 ± 3 | 64 ± 3 |
| C=NCC.N=C/C(=N\F)NO | 237 ± 3 | 69 ± 3 |
| C/C=N/C[C@@]1(NF)NO[C@@H]1N | 264 ± 3 | 21 ± 3 |
| C[C@@H]1N=C[C@](NO)(NF)CN1 | 344 ± 3 | -43 ± 3 |


# NC1(C=O)CSSC(=O)C1

| product | barrier (kJ/mol) | reaction energy (kJ/mol) |
|---|---|---|
| C=C(O)SSCC(=N)C=O | 216 ± 3 | 105 ± 3 |
| [NH3+]C1(C=O)C=C([O-])SSC1 | 221 ± 3 | 140 ± 3 |
| O=C1C[C@@]2(CSS1)N[C@@H]2O | 257 ± 3 | 73 ± 3 |
| NC(C=O)(C=S)CC(O)=S | 268 ± 3 | 88 ± 3 |
| NC1(C=O)C=C(O)SSC1 | 291 ± 3 | 57 ± 3 |
| N=C1CSSC(=O)C1.[C-]#[O+].[H][H] | 302 ± 3 | 119 ± 3 |
| CSSC(=O)CC(=N)C=O | 455 ± 3 | 42 ± 3 |


# O=C[C@@H]1[C@@H]2C[C@@H](S)N1C2

| product | barrier (kJ/mol) | reaction energy (kJ/mol) |
|---|---|---|
| O=CC1C2CC([S-])[NH+]1C2 | 151 ± 3 | 63 ± 3 |
| C[C@@H]1CN(C=S)[C@@H]1C=O | 289 ± 3 | -63 ± 3 |


# CC1=N[C@@H]2C[C@@H]2CC1=O

| product | barrier (kJ/mol) | reaction energy (kJ/mol) |
|---|---|---|
| C[C@@]12C[C@@H](C=N1)CC2=O | 199 ± 9 | -56 ± 3 |
| CC1N=CC=CCC1=O | 216 ± 3 | -15 ± 3 |
| C=CC/C=N\C(C)=C=O | 220 ± 3 | 112 ± 3 |
| CC1N=CCC=CC1=O | 245 ± 3 | -10 ± 3 |
| C=C1CN=C(C)C(=O)C1 | 257 ± 9 | -28 ± 3 |
| CC1=[N+]=CCCC=C1[O-] | 267 ± 3 | 155 ± 9 |
| C=C1N[C@@H]2C[C@@H]2CC1=O | 287 ± 3 | 27 ± 3 |
| CC1=C2CC(C=N1)CO2 | 337 ± 9 | 203 ± 3 |
| C=C(O)/C(C)=N\C1C=C1 | 350 ± 3 | 244 ± 3 |


# CCOCC(C)C=S

| product | barrier (kJ/mol) | reaction energy (kJ/mol) |
|---|---|---|
| C=C(C)C=S.CCO | 220 ± 2 | 42 ± 2 |
| C/C=C\OCC.C=S | 229 ± 2 | 111 ± 2 |
| C=C.CC(C=S)CO | 300 ± 2 | 74 ± 2 |
| C=CCOCC.C=S | 302 ± 2 | 132 ± 2 |
| CC(C)C=S.CC=O | 377 ± 9 | 13 ± 2 |
| CCCOCCC=S | 379 ± 3 | 6 ± 2 |


# CC[C@@]1(P)C[C@@H](C)C1=O

| product | barrier (kJ/mol) | reaction energy (kJ/mol) |
|---|---|---|
| CCC1=[PH2]C(=O)C(C)C1 | 190 ± 3 | 127 ± 3 |
| CCC(=P)CC(C)C=O | 248 ± 3 | 17 ± 3 |
| CCC(=P)C(=O)C(C)C | 256 ± 9 | -14 ± 3 |


# C=COC(=C)C(=C)N=C

| product | barrier (kJ/mol) | reaction energy (kJ/mol) |
|---|---|---|
| C=COC(=C)C1=NCC1 | 164 ± 3 | 12 ± 3 |
| C=COC1=C(N=C)CC1 | 183 ± 3 | 15 ± 3 |
| C=C1OC2CCN=C1C2 | 205 ± 3 | -3 ± 3 |
| C#C.C=NC(=C)C(C)=O | 254 ± 3 | 85 ± 3 |
| C#CC(=C)N=C.CC=O | 268 ± 3 | 88 ± 3 |


# CC1=C(F)C1Cl

| product | barrier (kJ/mol) | reaction energy (kJ/mol) |
|---|---|---|
| CC1(Cl)C=C1F | 128 ± 2 | 12 ± 2 |
| CC1=CC1(F)Cl | 130 ± 2 | -35 ± 2 |
| C=C1C=C1F.Cl | 156 ± 2 | 118 ± 2 |
| CC(F)=C=CCl | 254 ± 9 | -66 ± 2 |
| C=C1C(F)=C1Cl.[H][H] | 355 ± 2 | 207 ± 2 |


# C/C(F)=C(/C)C(C)[SiH3]

| product | barrier (kJ/mol) | reaction energy (kJ/mol) |
|---|---|---|
| C/C=C(/C)C(C)(F)[SiH3] | 233 ± 2 | 24 ± 2 |
| C=C(F)/C(C)=C\C.[SiH4] | 280 ± 2 | 121 ± 2 |
| C=C=C(C)C(C)[SiH3].F | 294 ± 2 | 110 ± 2 |
| CC1=C(F)C[SiH2]C1C.[H][H] | 328 ± 2 | 43 ± 2 |
| CC1=C(C)C1C.F[SiH3] | 394 ± 3 | 36 ± 2 |


# CN1C[C@@]2(O)CN[C@@]12C

| product | barrier (kJ/mol) | reaction energy (kJ/mol) |
|---|---|---|
| C=C(O)CN(C)C(C)=N | 176 ± 9 | -133 ± 3 |
| C=C1NCC1(O)CNC | 239 ± 4 | -21 ± 3 |
| CC1NCC(=O)CN1C | 282 ± 3 | -133 ± 3 |
| CN(C)C1(C)NCC1=O | 314 ± 3 | -47 ± 3 |
| CNC1(C)C(=O)CN1C | 323 ± 3 | -54 ± 3 |


# C=C(C#C/C=C/OC)CC

| product | barrier (kJ/mol) | reaction energy (kJ/mol) |
|---|---|---|
| C=C1C(=C=CCOC)C1C | 341 ± 2 | 140 ± 2 |